Computed reactions and barriers (gas phase, electronic energies; products apart; closed-shell steps only; from a machine-learned potential, ±2 kJ/mol)

CC(ON)=[C:1]=C([SiH3])[OH:2] → C/C(ON)=[CH:1]\C([SiH3])=[O:2] ([1,3] hydrogen shift): broken O2–H3; formed C1–H3; Ea = 174 kJ/mol; ΔE -89 kJ/mol

CC(ON)=[C:1]=C([SiH3])[OH:2] → C/C(ON)=[CH:1]/C([SiH3])=[O:2] ([1,3] hydrogen shift): broken O2–H3; formed C1–H3; Ea = 186 kJ/mol; ΔE -88 kJ/mol

C[C:1](=C=C([SiH3])[OH:2])[O:3]N → C[C:1]#CC([SiH3])=[O:2].N[OH:3] (fragmentation): broken C1–O3, O2–H4; formed O3–H4; Ea = 212 kJ/mol; ΔE 61 kJ/mol

C[C:1](=C=[C:2](O)[SiH3])[O:3][NH2:4] → C[C:1]#C[CH:2](O)[SiH3].[O:3]=[NH:4] (fragmentation): broken C1–O3, N4–H5; formed C2–H5; Ea = 216 kJ/mol; ΔE 139 kJ/mol


C=[C:1]=C(C)[CH2:2][N:3](SC)[CH2:4]C → C=[CH:1]C(C)=[CH2:2].CS/[N:3]=[CH:4]\C (fragmentation): broken C2–N3, C4–H5; formed C1–H5; Ea = 233 kJ/mol; ΔE -21 kJ/mol